Lowest calculated barriers found (gas phase, no zero-point energy; relative to separate molecules; machine-learned potential, ±3 kJ/mol)

# NCC1CO1.O=C1CC=CP1

| product | barrier (kJ/mol) | reaction energy (kJ/mol) | kind |
|---|---|---|---|
| O[C@@]1(NC[C@H]2CO2)CC=CP1 | 135 | -36 | addition |
| O=C1C[C@@H](NC[C@@H]2CO2)CP1 | 186 | -72 | addition |
| O=C1C[C@@H](NC[C@H]2CO2)CP1 | 204 | -77 | addition |
| O=C1CC[C@@H](NC[C@@H]2CO2)P1 | 228 | -67 | addition |
| O=C1CC[C@@H](NC[C@H]2CO2)P1 | 361 | -67 | addition |